Calculated reaction energies (gas phase, no zero-point energy; products apart; closed-shell steps only; machine-learned potential, ±0.5 kcal/mol)

reactant: C=C(F)C(C)(O)S
product: C=C(F)C(C)=S.O
reaction energy: 8.7 kcal/mol

reactant: C=C(F)C(C)(O)S
product: C=C(F)C(C)=O.S
reaction energy: 6.8 kcal/mol

reactant: C=C(F)C(C)(O)S
product: C[C@]1(F)S[C@@]1(C)O
reaction energy: -8.0 kcal/mol

reactant: C=C(F)C(C)(O)S
product: C=C(O)C(=C)F.S
reaction energy: 16.5 kcal/mol

reactant: C=C(F)C(C)(O)S
product: C[C@@]1(F)O[C@@]1(C)S
reaction energy: 1.4 kcal/mol

reactant: C=C(F)C(C)(O)S
product: C[C@]1(F)O[C@@]1(C)S
reaction energy: 1.8 kcal/mol

reactant: C=C(F)C(C)(O)S
product: C#CC(C)(O)S.F
reaction energy: 28.2 kcal/mol

reactant: C/C=C1\C[C@@H](C)[C@]1(C)N
product: C/C=C1\CC(C)=C1C.N
reaction energy: 14.1 kcal/mol

reactant: C/C=C1\C[C@@H](C)[C@]1(C)N
product: CC[C@@]12C[C@@H](C)[C@]1(C)N2
reaction energy: 9.3 kcal/mol